Computed reactions and barriers (electronic energies, gas phase; relative to separate molecules; products apart, ions in contact; from a machine-learned potential)

CC(CF)/[N:1]=C/[CH2:2][CH2:3][OH:4] → CC(CF)[NH:1]C=[CH2:2].[CH2:3]=[O:4] (loss of formaldehyde): broken C2–C3, O4–H5; formed N1–H5; energy change 105 ± 3 kJ/mol, activation energy 146 ± 3 kJ/mol

C[CH:1](/N=C/CCO)[CH2:2][F:3] → C[C:1](/N=C/CCO)=[CH2:2].[FH:3] (loss of hydrogen fluoride): broken C1–H4, C2–F3; formed F3–H4; energy change 49 ± 3 kJ/mol, activation energy 282 ± 3 kJ/mol

CC(CF)/N=C/[CH2:1][CH2:2][OH:3] → CC(CF)/N=C/[CH:1]=[CH2:2].[OH2:3] (loss of water): broken C1–H4, C2–O3; formed O3–H4; energy change 52 ± 3 kJ/mol, activation energy 292 ± 3 kJ/mol

CC(CF)/[N:1]=C/[CH2:2]CO → CC(CF)[NH:1]/C=[CH:2]/CO ([1,3] hydrogen shift): broken C2–H3; formed N1–H3; energy change 24 ± 3 kJ/mol, activation energy 292 ± 3 kJ/mol

CC(CF)/N=[CH:1]/[CH2:2]CO → CC(CF)[N+]#[C-:1].OC[CH3:2] (loss of ethanol): broken C1–C2, C1–H3; formed C2–H3; energy change 102 ± 3 kJ/mol, activation energy 394 ± 3 kJ/mol

CC(CF)/N=C/[CH2:1][CH2:2][OH:3] → CC(CF)/N=C/[CH3:1].[CH2:2]=[O:3] (loss of formaldehyde): broken C1–C2, O3–H4; formed C1–H4; energy change 81 ± 3 kJ/mol, activation energy 399 ± 3 kJ/mol


CCC(=[CH2:1])[O:2][CH:3](CC)[OH:4] → CCC([CH3:1])=[O:2].CC[CH:3]=[O:4] (fragmentation): broken O2–C3, O4–H5; formed C1–H5; energy change -5 ± 2 kJ/mol, activation energy 131 ± 2 kJ/mol

C=C(CC)[O:1][CH:2](CC)[OH:3] → C=C(CC)[OH:1].CC[CH:2]=[O:3] (fragmentation): broken O1–C2, O3–H4; formed O1–H4; energy change 44 ± 2 kJ/mol, activation energy 192 ± 2 kJ/mol

CCC(=[CH2:1])[O:2][CH:3](O)CC → CCC([CH2:1][CH:3](O)CC)=[O:2] ([1,3] shift of a group): broken O2–C3; formed C1–C3; energy change -71 ± 2 kJ/mol, activation energy 278 ± 2 kJ/mol

CCC(O[C:2](CC)=[CH2:1])[OH:3] → CC[C@H]1O[C@@H:2](CC)[CH2:1][O:3]1 (rearrangement): broken O3–H4; formed C1–O3, C2–H4; energy change -26 ± 2 kJ/mol, activation energy 327 ± 2 kJ/mol

C=C(CC)O[CH:1]([OH:2])[CH2:3]C → C=C(CC)O[CH:1]=[O:2].C[CH3:3] (loss of ethane): broken C1–C3, O2–H4; formed C3–H4; energy change 20 ± 2 kJ/mol, activation energy 374 ± 2 kJ/mol


C1=[N:2]/C(=C\[SH:1])CCN1 → C1=[NH+:2]/C(=C\[S-:1])CCN1 ([1,4] hydrogen shift): broken S1–H3; formed N2–H3; energy change 41 ± 2 kJ/mol, activation energy 60 ± 2 kJ/mol

S/[CH:1]=C1/CC[NH:2]C=N1 → S[CH2:1]C1=NC=[N:2]CC1 ([1,5] hydrogen shift): broken N2–H3; formed C1–H3; energy change 19 ± 2 kJ/mol, activation energy 290 ± 2 kJ/mol


C=NC1=[C:4](F)C1.N=C1[C:2]2([CH3:1])C[N:3]12 → C=[N+]=C1C[CH:4]1F.[NH-]C1=[N:3]C[C:2]1=[CH2:1] (exchange): broken C1–H5, C2–N3; formed H5–C4; energy change 40 ± 9 kJ/mol, activation energy 194 ± 9 kJ/mol